Computed reactant, transition state and product (electronic energies, gas phase; from a machine-learned potential, ±0.4 kcal/mol)

BCC(C)=O → C[BH2-]CC#[O+] ([1,3] shift of a group)

12
reactant, positions in Å
B 1.41 1.15 -0.55
C 0.63 0.42 0.59
C -0.07 -0.85 0.16
C -1.56 -0.75 -0.05
O 0.54 -1.87 -0.04
H 1.82 2.25 -0.35
H 1.65 0.60 -1.57
H -0.01 1.09 1.16
H 1.46 0.13 1.25
H -2.04 -0.52 0.90
H -1.79 0.07 -0.73
H -1.94 -1.69 -0.44

12
transition state, 38.1 kcal/mol above the reactant
B 0.58 0.63 -0.49
C 0.95 0.12 1.07
C 0.19 -0.96 0.57
C -1.13 -0.06 -0.54
O 0.10 -2.11 0.39
H 0.45 1.82 -0.55
H 1.18 0.09 -1.37
H 0.37 0.76 1.73
H 1.93 -0.15 1.43
H -1.81 -0.08 0.32
H -1.38 0.87 -1.05
H -1.32 -0.90 -1.19

12
product, 17.3 kcal/mol relative to the reactant
B 0.38 0.59 -0.49
C 0.84 -0.15 1.14
C 0.60 -1.43 0.75
C -1.19 0.40 -0.70
O 0.37 -2.45 0.30
H 0.76 1.71 -0.26
H 1.09 -0.00 -1.28
H 0.15 0.20 1.89
H 1.89 0.05 1.32
H -1.79 0.85 0.10
H -1.49 0.90 -1.62
H -1.52 -0.64 -0.81

Changing bonds at start, saddle and product (Å; atoms numbered as listed): C3–C4 1.51, 1.95, 2.95; B1–C4 3.56, 1.85, 1.60